Calculated relative energies of isomers, kcal/mol (electronic energies, gas phase; best shapes found; ±0.6 kcal/mol)

isomer,energy
C/C(=N\O)OC(N)=C(Cl)Cl,0.0
C/C(=C(/N)[O-])[N+](O)=C(Cl)Cl,19.5
C[C@@]12O[C@]1(N)C(Cl)(Cl)N2O,23.7

---

isomer,energy
C=C(C=N)C(F)=C=O,0.0
C=CC(=N)C(F)=C=O,3.1
O=C/C(F)=C1/CC=N1,5.7
C=CNC1=C(F)C1=O,18.7
O=C=C(F)[C@@]12C[C@@H]1N2,48.5

---

isomer,energy
C/C=C1\PCC1=P,0.0
C=C1PC(C)C1=P,1.4
C[C@@H]1P2[C@@H]3CP[C@@]132,6.1
C[C@@H]1P[C@@]23CP2[C@@H]13,7.1
CC1PC2=C1PC2,14.5

---

isomer,energy
C/C(=N\Cl)C(=O)C(=O)O,0.0
CC1=NOC(=O)C1(O)Cl,5.2
Cc1c(O)c(=O)on1Cl,30.4